Lowest calculated barriers found (gas phase, no zero-point energy; products apart; machine-learned potential, ±0.6 kcal/mol)

Start: C/C=C(/C)COC(C)Cl
→ C=C(C)C(C)Cl.CC=O: ΔE +7.2 kcal/mol   barrier 42.7 kcal/mol
→ C=C(C)CC.CC(=O)Cl: ΔE -2.6 kcal/mol   barrier 45.2 kcal/mol
→ C=CC(=C)C.CC=O.Cl: ΔE +24.2 kcal/mol   barrier 53.3 kcal/mol
→ C=CC(=C)C.CC(O)Cl: ΔE +12.8 kcal/mol   barrier 66.2 kcal/mol
→ C/C=C(/C)COCCCl: ΔE +7.3 kcal/mol   barrier 72.6 kcal/mol
→ CC[C@]1(C)CO[C@@]1(C)Cl: ΔE -1.1 kcal/mol   barrier 94.9 kcal/mol